Addition, calculated barrier and reaction energy (electronic energies, gas phase; relative to separate molecules; closed-shell steps only; from a machine-learned potential)

(barrier, reaction energy; kcal/mol)
CO.NCc1ccccn1 | COC1C=CC=C(CN)N1 | 44.7 ± 0.7 | +7.7 ± 0.7
BO.C#Cc1ccccn1 | OBC=C=C1CC=CC=N1 | 47.5 ± 0.7 | -8.8 ± 0.7
F.FCc1ccccn1 | FCC1=NC(F)C=CC1 | 63.0 ± 0.7 | +18.2 ± 0.6
Brc1ccccn1.C1=CCC=C1 | BrC1=CC=CCN1C1C=CC=C1 | 54.2 ± 2.2 | +17.8 ± 0.8
Br.FC(F)(F)c1ccccn1 | FC(F)(F)C1(Br)C=CCC=N1 | 40.0 ± 0.8 | +14.5 ± 0.8
N#CCc1ccccn1.O=[O+][O-] | N#CCc1cccc(OOO)n1 | 29.8 ± 2.2 | -51.5 ± 0.8
Br.CP(C)c1ccccn1 | CP(C)[C@H]1C=C[C@H](Br)C=N1 | 39.5 ± 0.8 | +12.1 ± 0.8
C/N=C/C1CN1.C=C1C=CN1 | C=N[C@@H]([C@H]1CC(=C)N1)[C@@H]1CN1 | 29.7 ± 0.8 | -29.5 ± 0.8